Easiest reactions found, calculated (gas phase, electronic energies; products apart; closed-shell steps only; ±0.6 kcal/mol)

reaction, barrier, reaction energy (kcal/mol)
CCC(N)=C=C=C=NC >> CCC(=N)C#C/C=N\C  44  -17
CCC(N)=C=C=C=NC >> CCC(=N)C=C=C=NC  51  -12
CCC(N)=C=C=C=NC >> CCC([NH-])=C=CC#[N+]C  56  24
CCC(N)=C=C=C=NC >> C/N=C/C#CC1(N)CC1  62  -4
COc1ccc(C(=O)CC(=O)Cl)cc1 >> COc1ccc(C(=O)/C=C(\O)Cl)cc1  69  4
COc1ccc(C(=O)CC(=O)Cl)cc1 >> C=O.O=C(Cl)CC(=O)c1ccccc1  106  15
C=C/C(CCC)=C(\C)F >> C=C(F)/C(=C\C)CCC  41  4
C=C/C(CCC)=C(\C)F >> CCCC1=CCC1(C)F  43  7
C=C/C(CCC)=C(\C)F >> CC(F)=C1CCCCC1  103  -18
C=C/C(CCC)=C(\C)F >> C/C(F)=C1\CCC(C)C1  103  -15